Loss of methanol: 6 computed examples (gas phase, electronic energies; products apart; closed-shell steps only; machine-learned potential)

reaction energy in kcal/mol
CO[C@@]1(S)CCC2=C[C@@H]21 → CO.S=C1CCC2=CC12: 12.6 ± 0.7
CC[C@@]1(C)C[C@@]1(C)OC → C=C1CC1(C)CC.CO: 27.6 ± 0.4
CO[C@@](C)(N)[C@@H](C)[C@H](C)CS → CC(=N)[C@@H](C)[C@H](C)CS.CO: 12.1 ± 0.8
CO[C@@](O)(SC)[C@@H]1NN1C → CO.CSC(=O)C1NN1C: 3.1 ± 0.7
CCCOC(O)OC → CCCOC=O.CO: 1.8 ± 0.3
CON([C@H](C)CN)[C@@H](C)O → C/C(CN)=N\C(C)O.CO: -21.1 ± 0.7